Computed reactions, easiest found (gas phase, no zero-point energy; relative to separate molecules; products apart, ions in contact; closed-shell steps only; machine-learned potential)

From CCCSSC=O
* CCCSOC=S, barrier 48.3 ± 0.5 kcal/mol, ΔE = 25.9 ± 0.5 kcal/mol  ([1,3] shift of a group)
* CCC=S.OC=S, barrier 51.7 ± 0.5 kcal/mol, ΔE = 28.4 ± 0.5 kcal/mol
* CCCS.O=C=S, barrier 73.0 ± 2.3 kcal/mol, ΔE = -6.7 ± 0.5 kcal/mol
* C=CC.O=CSS, barrier 74.2 ± 0.5 kcal/mol, ΔE = 25.9 ± 0.5 kcal/mol  (loss of propene)
* C[C@H]1CSS[C@@H]1O, barrier 86.8 ± 0.5 kcal/mol, ΔE = -2.3 ± 0.5 kcal/mol

* * *

From CSC(N)C=S.S=C1NC1=S
* CS[C@H](N)[C@H](S)SC1=NC1=S, barrier 6.9 ± 0.8 kcal/mol, ΔE = -25.0 ± 0.8 kcal/mol  (addition)

* * *

From CPN(C)C=O.NC1(CS)CN1
* CPN(C)[C@H](O)SC[C@]1(N)CN1, barrier 27.1 ± 0.9 kcal/mol, ΔE = 4.3 ± 0.8 kcal/mol  (addition)
* CNPC.NC1(CSC=O)CN1, barrier 38.4 ± 0.9 kcal/mol, ΔE = 7.7 ± 0.8 kcal/mol
* CNPC.NC1(CS)CN1C=O, barrier 47.8 ± 0.8 kcal/mol, ΔE = 8.2 ± 0.8 kcal/mol

* * *

From C=CCC(CC)(CN)CON
* CC[C@]1(CON)CN[C@H](C)C1, barrier 53.9 ± 0.8 kcal/mol, ΔE = -13.9 ± 0.8 kcal/mol
* C=CCC(CC)CON.C=N, barrier 106.2 ± 0.8 kcal/mol, ΔE = 22.6 ± 0.8 kcal/mol

* * *

From CC(C)N(C)C#CO
* C[C@H]1C[C@@H](O)[C]N1C, barrier 44.4 ± 0.7 kcal/mol, ΔE = -19.2 ± 0.6 kcal/mol
* CC(C)[N+](C)=C=C[O-], barrier 53.4 ± 0.6 kcal/mol, ΔE = -9.5 ± 0.6 kcal/mol  ([1,2] hydrogen shift)

* * *

From CN(C)C(=S)C(N)N=O
* CN(C)/C(S)=C(\N)N=O, barrier 36.9 ± 0.6 kcal/mol, ΔE = 2.4 ± 0.7 kcal/mol  ([1,3] hydrogen shift)
* CN(C)C1=C(N)N(O)S1, barrier 55.9 ± 0.7 kcal/mol, ΔE = 19.7 ± 0.6 kcal/mol
* CN(C)[C@]1(S)N[C@H]1N=O, barrier 57.7 ± 0.6 kcal/mol, ΔE = 28.4 ± 0.6 kcal/mol
* CN(C)C(=S)/C(N)=N\O, barrier 61.0 ± 0.7 kcal/mol, ΔE = -24.4 ± 0.6 kcal/mol  ([1,3] hydrogen shift)

* * *

From CC(N)(N)SP1OS1
* CC(N)=[NH2+].[S-]P1OS1, barrier 8.3 ± 0.6 kcal/mol, ΔE = -11.5 ± 0.7 kcal/mol  (dissociation)
* CC(N)(N)SP(=O)=S, barrier 24.9 ± 2.1 kcal/mol, ΔE = -42.5 ± 0.6 kcal/mol  (ring opening)
* CC1(N)[NH2+]SP([O-])S1, barrier 38.3 ± 2.1 kcal/mol, ΔE = -16.1 ± 0.6 kcal/mol  ([1,5] shift of a group)

* * *

From NC(=O)CO.NC(=O)N1CN1
* N=C(CO)OC(N)(O)N1CN1, barrier 41.8 ± 0.8 kcal/mol, ΔE = 16.9 ± 0.8 kcal/mol  (addition)

* * *

From C=C(CN)CBr.N#CCCS
* N=C(CCS)C/C(=C/N)CBr, barrier 33.5 ± 0.8 kcal/mol, ΔE = -14.0 ± 0.8 kcal/mol  (addition)
* NCC(CBr)CN=C=CCS, barrier 47.4 ± 0.8 kcal/mol, ΔE = 8.6 ± 0.8 kcal/mol  (addition)

* * *

From N#CC1CCS1.O=C1CSP1
* N=C(C1CCS1)P1SCC1=O, barrier 64.6 ± 0.8 kcal/mol, ΔE = -15.4 ± 0.8 kcal/mol  (addition)

* * *

From C#CC(N)CF.C[Si]1(N)C=C1
* C[Si@]1(N)C[C@@H]1C=C=C(N)CF, barrier 26.1 ± 0.8 kcal/mol, ΔE = -34.1 ± 0.8 kcal/mol  (addition)

* * *

From CSC(C)(C)N
* C=C(C)N.CS, barrier 50.1 ± 0.4 kcal/mol, ΔE = 20.7 ± 0.4 kcal/mol  (loss of methanethiol)
* C=S.CC(C)N, barrier 68.6 ± 2.1 kcal/mol, ΔE = 29.2 ± 0.4 kcal/mol
* C=C(C)SC.N, barrier 73.2 ± 0.4 kcal/mol, ΔE = 15.9 ± 0.4 kcal/mol  (loss of ammonia)
* C[NH2+]C(C)(C)[S-], barrier 73.5 ± 0.4 kcal/mol, ΔE = 24.9 ± 0.4 kcal/mol  ([1,3] shift of a group)
* C.CSC(C)=N, barrier 84.6 ± 2.0 kcal/mol, ΔE = 10.8 ± 0.4 kcal/mol  (loss of methane)